Calculated reactions, lowest barriers found (gas phase, electronic energies; relative to the pair in contact; ±2 kJ/mol)

reaction, barrier, reaction energy (kJ/mol)
C=C=CBr.C=[O+]C>>[CH2+]/C(=C/Br)COC  11  -90
C=C=CBr.C=[O+]C>>C#CC(Br)C[OH+]C  27  -66
C=C=CBr.C=[O+]C>>C=CC(Br)/C=[O+]/C  77  -172